Calculated relative energies of isomers, eV (electronic energies, gas phase; best shapes found)

| isomer | energy |
|---|---|
| CC(/C=C(\N)N=O)=N/O | 0.00 |
| C/C(=C/C(=N)N=O)NO | 0.53 ± 0.03 |
| CC(C/C(N)=N/[O-])=[N+]=O | 1.14 ± 0.09 |
| C/C(=N/O)C1C(=N)N1O | 1.17 ± 0.03 |
| C/C(=C/C(N)N=O)N=O | 1.24 ± 0.09 |

| isomer | energy |
|---|---|
| C=C(Cl)CC[O-] | 0.00 |
| C=C(Cl)[CH-]CO | 0.01 ± 0.02 |
| Cl[C-]1CCOC1 | 0.41 ± 0.02 |
| C=C(Cl)C[CH-]O | 1.44 ± 0.02 |

| isomer | energy |
|---|---|
| CSS/N=C(/C)N | 0.00 |
| C=C(N)NSSC | 0.45 ± 0.02 |
| CS[SH+]/N=C(/C)[NH-] | 1.46 ± 0.02 |

| isomer | energy |
|---|---|
| C=CCC([O-])C(F)(F)F | 0.00 |
| C=C[CH-]C(O)C(F)(F)F | 0.49 ± 0.03 |
| C=[C-]CC(O)C(F)(F)F | 1.09 ± 0.03 |
| C=CC[C-](O)C(F)(F)F | 1.12 ± 0.03 |
| FC(F)(F)C1C[CH-]CO1 | 1.14 ± 0.03 |

| isomer | energy |
|---|---|
| CC(=O)CCC(Cl)C(F)(F)F | 0.00 |
| O=CCCCC(Cl)C(F)(F)F | 0.41 ± 0.03 |
| FC(F)(F)[C@H](Cl)CC[C@@H]1CO1 | 1.30 ± 0.03 |

| isomer | energy |
|---|---|
| C[C@H]1CCN[C@@]1(C)N | 0.00 |
| CC(=N)C(C)CCN | 0.38 ± 0.02 |
| C/C(N)=C(\C)CCN | 0.43 ± 0.02 |